Calculated relative energies of isomers, eV (gas phase, no zero-point energy; best shapes found; ±0.03 eV)

isomer,energy
[N-]=[N+]=NC(=O)CC(=O)O,0.00
O=C(O)Cc1nnno1,0.58
[N-]=[N+]=NC1(O)CC(=O)O1,0.94